Computed reactions, easiest found (electronic energies, gas phase; relative to separate molecules; closed-shell steps only)

# N=C1C(=O)N1S.NC1=CC(Cl)C1
- N=C1N(S)[C@]1(O)NC1=C[C@H](Cl)C1: Ea = 157 ± 4 kJ/mol, reaction energy -48 ± 4 kJ/mol  (addition)
- N[C@]1(N[C@@H]2C(=O)N2S)C=C(Cl)C1: Ea = 187 ± 4 kJ/mol, reaction energy -64 ± 4 kJ/mol  (addition)
- N=C1[C@H](O[C@H]2C(N)=C[C@@H]2Cl)N1S: Ea = 202 ± 4 kJ/mol, reaction energy -26 ± 4 kJ/mol  (addition)

# CP1CO/C1=[S+]\[BH2-][Si]1(C)CO1
- CP1C[O+]2[C@]13CO[Si@]2(C)[BH2-]S3: Ea = 76 ± 3 kJ/mol, reaction energy -179 ± 3 kJ/mol
- C=[P+](C)C(=O)S[BH2-][Si]1(C)CO1: Ea = 194 ± 9 kJ/mol, reaction energy 51 ± 3 kJ/mol  (ring opening)

# [BH3-][N+]#CCc1ccc([N+](=O)[O-])cc1
- [BH3-][N+]#CCc1ccc(ON=O)cc1: Ea = 268 ± 4 kJ/mol, reaction energy 1 ± 4 kJ/mol  ([1,2] shift of a group)

# CC#C/C(C)=N\C1=CC1C
- CC1=C=C(C)[C@H]2C(=N1)[C@H]2C: Ea = 123 ± 3 kJ/mol, reaction energy 47 ± 3 kJ/mol  (ring closure (ring of 6))
- C/C=C1\C(C)=NC12C=C2C: Ea = 242 ± 3 kJ/mol, reaction energy -57 ± 3 kJ/mol
- CC#CC(C)(C)N=C1C=C1: Ea = 331 ± 3 kJ/mol, reaction energy 19 ± 3 kJ/mol  ([1,5] shift of a group)

# COB1C[C@H](C)[C@H]1C
- C=CC(C)CBOC: Ea = 195 ± 2 kJ/mol, reaction energy 17 ± 2 kJ/mol
- C/C=C(\C)CBOC: Ea = 248 ± 3 kJ/mol, reaction energy 5 ± 2 kJ/mol
- C=CC(C)B(C)OC: Ea = 302 ± 2 kJ/mol, reaction energy -21 ± 2 kJ/mol

# CC1=CC(C)/C1=C\N
- C/C=C/C(C)=C=CN: Ea = 177 ± 2 kJ/mol, reaction energy 23 ± 2 kJ/mol  (ring opening)
- CC1=C[C@H](C)[C@]12CN2: Ea = 308 ± 2 kJ/mol, reaction energy 66 ± 2 kJ/mol
- CC1=C[C@@]2(C)[C@@H](N)[C@@H]12: Ea = 315 ± 3 kJ/mol, reaction energy 89 ± 2 kJ/mol
- CC1=CC(C)=C1CN: Ea = 365 ± 2 kJ/mol, reaction energy 150 ± 2 kJ/mol  ([1,3] hydrogen shift)